Calculated reactions (gas phase, electronic energies; relative to separate molecules; closed-shell steps only; ±0.8 kcal/mol)

C=NC1CC1=N.CC(O)C=C=N

| product | barrier (kcal/mol) |
|---|---|
| C=NC1=C(NC(=N)CC(C)O)C1 | 48.6 |


CN(C)CC(C)(S)C#N

| product | barrier (kcal/mol) |
|---|---|
| CN(C)CC1(C)SC1=N | 65.8 |
| CC(=S)C#N.CN(C)C | 72.6 |
| CN1CC(=N)C(C)(S)C1 | 93.0 |


C/C=C1/NCS1.C=C(OC)SS

| product | barrier (kcal/mol) |
|---|---|
| CO[C@@](C)(SS)[C@H](C)C1=NCS1 | 26.4 |
| C/C=C1\SCN1CC(OC)SS | 77.4 |